Computed reactions, easiest found (gas phase, electronic energies; products apart; closed-shell steps only)

**C=CCc1ccc(C2CC2)s1**
→ C=CCc1ccc(CC=C)s1: activation energy 2.69 ± 0.09 eV, energy change -0.23 ± 0.03 eV
→ C/C=C/c1ccc(C2CC2)s1: activation energy 3.35 ± 0.03 eV, energy change -0.25 ± 0.03 eV
→ C#C.C=C1CC=C(C2CC2)S1: activation energy 3.56 ± 0.03 eV, energy change 2.45 ± 0.03 eV
→ C=C/C=C1/C=CC(C2CC2)S1: activation energy 3.93 ± 0.03 eV, energy change 0.39 ± 0.03 eV

**CC(C)c1ccc(C(C)(C)C)s1**
→ CC(C)[C@H]1C=C[C@]2(CC2(C)C)S1: activation energy 3.77 ± 0.04 eV, energy change 1.23 ± 0.04 eV

**NCc1ccc(O)s1**
→ NCC1=CCC(=O)S1: activation energy 2.84 ± 0.02 eV, energy change -0.25 ± 0.02 eV
→ NC/C(S)=C/C=C=O: activation energy 3.08 ± 0.03 eV, energy change 0.93 ± 0.02 eV
→ NCC(=S)C=C=CO: activation energy 3.33 ± 0.02 eV, energy change 1.82 ± 0.02 eV
→ N/C=C/C=C\C(O)=S: activation energy 3.64 ± 0.02 eV, energy change 0.25 ± 0.02 eV
→ OC1=CCC2(CN2)S1: activation energy 3.65 ± 0.02 eV, energy change 1.17 ± 0.02 eV
→ N/C=C1/C=CC(O)S1: activation energy 3.65 ± 0.02 eV, energy change 0.19 ± 0.02 eV
→ O[C@H]1C=C[C@@]2(CN2)S1: activation energy 3.75 ± 0.02 eV, energy change 1.19 ± 0.02 eV
→ NCC1C=CC(=O)S1: activation energy 4.40 ± 0.02 eV, energy change -0.34 ± 0.02 eV

**NC(=O)c1ccc(C(N)=O)s1**
→ N=C(O)c1ccc(C(N)=O)s1: activation energy 2.01 ± 0.03 eV, energy change 0.50 ± 0.03 eV
→ N=C=O.NC(=O)c1cccs1: activation energy 3.31 ± 0.03 eV, energy change 0.75 ± 0.03 eV

**CP(C)c1ccc(O)s1**
→ CP(C)C1=CCC(=O)S1: activation energy 2.86 ± 0.03 eV, energy change -0.18 ± 0.03 eV
→ CP(C)/C(S)=C/C=C=O: activation energy 3.07 ± 0.03 eV, energy change 1.02 ± 0.03 eV
→ CP(C)C=C=CC(O)=S: activation energy 3.81 ± 0.03 eV, energy change 1.24 ± 0.03 eV

**Nc1ccc(-c2ccc(F)s2)cc1**
→ N=C1C=CC(c2ccc(F)s2)=CC1: activation energy 3.53 ± 0.04 eV, energy change 1.20 ± 0.04 eV